Lowest calculated barriers found (gas phase, electronic energies; machine-learned potential, ±2 kJ/mol)

reaction, reaction energy, barrier (kJ/mol)
C=C=C1CC=C1S>>CC#CCC=C=S,-23,120
C=C=C1CC=C1S>>C=C[C@@]12C[C@@H]1C2=S,-5,177
C=C=C1CC=C1S>>C=C=C1CCC1=S,-31,226
C=C=C1CC=C1S>>C=C=CCC=C=S,-13,270
C=C=C1CC=C1S>>C#CC1=C(S)CC1,-16,325
C=C=C1CC=C1S>>C=CC1=C(S)C=C1,69,334